Computed reactions, easiest found (electronic energies, gas phase; reactants and products apart; closed-shell steps only)

NC1(N2CN2)NC1=C=O
  N/C(=[NH+]\C#C[O-])N1CN1   barrier 1.29 ± 0.03 eV, energy change -0.33 ± 0.03 eV  (ring opening)
  N[C@]1(N2CN2)[C@@H]2C(=O)N21   barrier 2.78 ± 0.03 eV, energy change -0.01 ± 0.03 eV


CC(OS)N(C)C
  CC([SH]=O)N(C)C   barrier 1.64 ± 0.02 eV, energy change 0.33 ± 0.02 eV  ([1,2] shift of a group)
  CC=O.CN(C)S   barrier 1.82 ± 0.02 eV, energy change 0.31 ± 0.02 eV  (loss of acetaldehyde)


C=C=C(F)C(S)SN
  C=C[C@]1(F)S[C@@H]1SN   barrier 1.37 ± 0.03 eV, energy change -0.77 ± 0.02 eV
  C=C=C(F)C=S.NS   barrier 1.80 ± 0.02 eV, energy change 0.95 ± 0.02 eV
  C#C/C(F)=C/SN.S   barrier 2.39 ± 0.02 eV, energy change 0.79 ± 0.02 eV  (loss of hydrogen sulfide)


CC(C)CC1C[SiH2]1
  CC(C)/C=C/C[SiH3]   barrier 2.17 ± 0.02 eV, energy change -0.47 ± 0.02 eV
  C[SiH2]/C=C/C(C)C   barrier 2.65 ± 0.09 eV, energy change -0.91 ± 0.02 eV
  CC(=[SiH2])CC(C)C   barrier 2.82 ± 0.02 eV, energy change 0.39 ± 0.02 eV
  CC1CCC[SiH2]C1   barrier 3.02 ± 0.02 eV, energy change -1.54 ± 0.02 eV


B1C=COC1.CS/C=N\Br
  CSCN(Br)B1C=COC1   barrier 0.98 ± 0.03 eV, energy change -1.77 ± 0.03 eV  (addition)


CCN=C=C(S)NC
  CCN=C=C([S-])[NH2+]C   barrier 1.34 ± 0.03 eV, energy change 0.80 ± 0.02 eV  ([1,3] hydrogen shift)
  C=C.CNC(S)C#N   barrier 1.70 ± 0.03 eV, energy change -0.02 ± 0.02 eV  (loss of ethylene)
  CC/N=C/C(S)=N/C   barrier 1.81 ± 0.03 eV, energy change -1.08 ± 0.02 eV  ([1,3] hydrogen shift)
  CCN=C=C=NC.S   barrier 2.64 ± 0.09 eV, energy change 1.36 ± 0.02 eV  (loss of hydrogen sulfide)


CCC(C)(C(=N)N)C(=O)O
  CCC(C)(C#N)C(=O)O.N   barrier 2.72 ± 0.03 eV, energy change 0.47 ± 0.03 eV  (loss of ammonia)
  C=C.CC(C(=N)N)=C(O)O   barrier 2.80 ± 0.03 eV, energy change 1.50 ± 0.03 eV  (loss of ethylene)
  CCC(C)C(=N)N.O=C=O   barrier 3.39 ± 0.03 eV, energy change -0.23 ± 0.03 eV  (loss of carbon dioxide)
  CCC(C)C(=O)O.N#CN   barrier 4.26 ± 0.03 eV, energy change 0.76 ± 0.03 eV


NC[C@H]1C[C@H](S)CO1
  N/C=C/CC(S)CO   barrier 3.07 ± 0.02 eV, energy change 0.28 ± 0.02 eV
  NCC1CC=CO1.S   barrier 3.13 ± 0.03 eV, energy change 0.77 ± 0.02 eV  (loss of hydrogen sulfide)
  NCC1C=CCO1.S   barrier 3.18 ± 0.03 eV, energy change 0.93 ± 0.02 eV  (loss of hydrogen sulfide)
  C=C(S)CC(O)CN   barrier 3.58 ± 0.02 eV, energy change 0.31 ± 0.02 eV
  NC/C=C/C(S)CO   barrier 3.65 ± 0.02 eV, energy change 0.51 ± 0.02 eV
  N[C@H]1CC[C@H](S)CO1   barrier 4.98 ± 0.03 eV, energy change -0.38 ± 0.02 eV